Calculated reaction energies (electronic energies, gas phase; reactants and products apart; closed-shell steps only; from a machine-learned potential)

reactant: CC=C=NC(S)CC
product: CCC#N.CCC=S
reaction energy: -37 ± 2 kJ/mol

reactant: CC=C=NC(S)CC
product: C/C=C/S.CCC#N
reaction energy: -33 ± 2 kJ/mol

reactant: CC=C=NC(S)CC
product: C/C=C/N=C/S.C=C
reaction energy: 62 ± 2 kJ/mol

reactant: CC=C=NC(S)CC
product: CC#C/N=C/CC.S
reaction energy: 106 ± 2 kJ/mol

reactant: COOCS.O=COO
product: COOC[SH]=O.O=CO
reaction energy: -147 ± 3 kJ/mol

reactant: COOCS.O=COO
product: COOCSC(O)OO
reaction energy: 5 ± 3 kJ/mol

reactant: C[C@H]1CN2C[C@@H]1CO2
product: [CH]N1CC(C)CCO1
reaction energy: 149 ± 2 kJ/mol

reactant: C#C/C=C1/NO1.C=CN(S)CC
product: C#C/C=C1\ON1CCN(S)CC
reaction energy: -84 ± 4 kJ/mol

reactant: CC1CC=NN(C)C(N)=C1N
product: CC1CC=N[NH+](C)C([NH-])=C1N
reaction energy: 180 ± 3 kJ/mol

reactant: CC1CC=NN(C)C(N)=C1N
product: C[C@H]1C[C@H]2NN(C)C(=N)[C@@]12N
reaction energy: -10 ± 3 kJ/mol

reactant: CN[C@](C)(F)[C@H](C)CS
product: C=C(NC)C(C)CS.F
reaction energy: 69 ± 3 kJ/mol

reactant: CN[C@](C)(F)[C@H](C)CS
product: CN/C(C)=C(\C)CS.F
reaction energy: 76 ± 3 kJ/mol

reactant: CN[C@](C)(F)[C@H](C)CS
product: C=C(C)C(C)(F)NC.S
reaction energy: 81 ± 3 kJ/mol

reactant: CN[C@](C)(F)[C@H](C)CS
product: C=S.CCC(C)(F)NC
reaction energy: 110 ± 3 kJ/mol

reactant: CN[C@](C)(F)[C@H](C)CS
product: CC[C@H](S)[C@@](C)(F)NC
reaction energy: 6 ± 3 kJ/mol

reactant: O=C(F)SC1(F)CSC1
product: FC1=CSC1.OC(F)=S
reaction energy: 148 ± 3 kJ/mol

reactant: O=C(F)SC1(F)CSC1
product: O=C(F)F.S=C1CSC1
reaction energy: 71 ± 3 kJ/mol

reactant: O=C(F)SC1(F)CSC1
product: FC(=S)OC1(F)CSC1
reaction energy: 63 ± 3 kJ/mol

reactant: O=C(F)SC1(F)CSC1
product: FC1(F)CSC1.O=C=S
reaction energy: -35 ± 3 kJ/mol

reactant: O=C(F)SC1(F)CSC1
product: F.O=C(F)SC1=CSC1
reaction energy: 58 ± 3 kJ/mol

reactant: O=C(F)SC1(F)CSC1
product: F[C@]12CO[C@](F)(SC1)S2
reaction energy: 43 ± 3 kJ/mol

reactant: O=C(F)SC1(F)CSC1
product: FSC1(F)CSC1.[C-]#[O+]
reaction energy: 127 ± 3 kJ/mol

reactant: O=C(F)SC1(F)CSC1
product: CS/C=C(\F)SC(=O)F
reaction energy: 25 ± 3 kJ/mol

reactant: NC(O)OCPC#CS
product: NC=O.OCPC#CS
reaction energy: 7 ± 3 kJ/mol

reactant: NC(O)OCPC#CS
product: N.O=COCPC#CS
reaction energy: -4 ± 3 kJ/mol

reactant: NC(O)OCPC#CS
product: NC(O)OCPC=C=S
reaction energy: -54 ± 3 kJ/mol

reactant: NC(O)OCPC#CS
product: N=COCPC#CS.O
reaction energy: 40 ± 3 kJ/mol

reactant: CCC(C)C(=O)Cl
product: CCC(C)=C=O.Cl
reaction energy: 126 ± 2 kJ/mol

reactant: CCC(C)C(=O)Cl
product: C/C=C(/O)Cl.C=C
reaction energy: 194 ± 2 kJ/mol

reactant: CCC(C)C(=O)Cl
product: CCC(C)Cl.[C-]#[O+]
reaction energy: 41 ± 2 kJ/mol

reactant: CCC(C)C(=O)Cl
product: CC/C(C)=C(\O)Cl
reaction energy: 78 ± 2 kJ/mol

reactant: CCC(C)C(=O)Cl
product: CCC(C)(Cl)C=O
reaction energy: 43 ± 2 kJ/mol

reactant: CCC(C)C(=O)Cl
product: CC(C=O)CCCl
reaction energy: 56 ± 2 kJ/mol

reactant: CCC(C)C(=O)Cl
product: CC=C=O.CCCl
reaction energy: 147 ± 2 kJ/mol

reactant: CON1CC1(C)O
product: C=NC(C)=O.CO
reaction energy: -159 ± 2 kJ/mol

reactant: CON1CC1(C)O
product: C/N=C(/C)O.C=O
reaction energy: -161 ± 2 kJ/mol

reactant: C=CC1=C(O)CC1
product: C/C=C1/CCC1=O
reaction energy: -50 ± 1 kJ/mol

reactant: C=CC1=C(O)CC1
product: OC12CC=C1CC2
reaction energy: 151 ± 1 kJ/mol

reactant: C=CC1=C(O)CC1
product: C=CC(=C=O)CC
reaction energy: -44 ± 1 kJ/mol

reactant: C=CC1=C(O)CC1
product: C/C=C1\CC=C1O
reaction energy: 12 ± 1 kJ/mol

reactant: CCC(CCS)NC
product: C/C=C\CCS.CN
reaction energy: 75 ± 2 kJ/mol

reactant: CCC(CCS)NC
product: C=S.CCC(C)NC
reaction energy: 109 ± 2 kJ/mol

reactant: CCC(CCS)NC
product: CC/C=N/C.CCS
reaction energy: 59 ± 2 kJ/mol

reactant: CCC(CCS)NC
product: C/C=C/NC.CCS
reaction energy: 80 ± 2 kJ/mol

reactant: CCC(CCS)NC
product: C/N=C/CCS.CC
reaction energy: 54 ± 2 kJ/mol